Computed reactions, easiest found (gas phase, electronic energies; relative to the pair in contact; products in contact; ±0.7 kcal/mol)

product, barrier, reaction energy (kcal/mol)

COC(=O)OCCCl.[C-]#N
COC([O-])(C#N)OCCCl	7.3	2.2  (addition)
COC(=O)OCCC#N.[Cl-]	12.0	-40.5  (substitution at carbon)
C#N.C=COC(=O)OC.[Cl-]	20.3	-19.1  (loss of chloride)
CC#N.O=C([O-])OCCCl	58.0	-37.8  (substitution at carbon)
COC(=O)OCC#N.[CH2-]Cl	68.3	39.4  (substitution at carbon)